Lowest calculated barriers found (gas phase, electronic energies; reactants and products apart; closed-shell steps only; from a machine-learned potential)

# C/N=C/CO.NO

| product | reaction energy (kJ/mol) | barrier (kJ/mol) |
|---|---|---|
| CNC(CO)ON | -60 ± 2 | 199 ± 2 |
| C/N=C(/CO)ON.[H][H] | 54 ± 2 | 357 ± 2 |

# C=NCCO.NO

| product | reaction energy (kJ/mol) | barrier (kJ/mol) |
|---|---|---|
| NOCNCCO | -68 ± 2 | 131 ± 2 |

# C/N=C/N(C)C.NO

| product | reaction energy (kJ/mol) | barrier (kJ/mol) |
|---|---|---|
| CNC([NH2+][O-])N(C)C | 37 ± 2 | 90 ± 2 |
| CNC(ON)N(C)C | -32 ± 2 | 138 ± 3 |
| CNC(NO)N(C)C | -37 ± 2 | 175 ± 2 |

# C/N=C/OC(F)(F)F.NO

| product | reaction energy (kJ/mol) | barrier (kJ/mol) |
|---|---|---|
| CNC([NH2+][O-])OC(F)(F)F | 8 ± 3 | 76 ± 3 |

# C=NCCC(=O)O.NO

| product | reaction energy (kJ/mol) | barrier (kJ/mol) |
|---|---|---|
| NOCNCCC(=O)O | -70 ± 3 | 161 ± 3 |
| C=NCC.NOC(=O)O | -6 ± 3 | 356 ± 3 |

# C/N=C\C(F)F.NO

| product | reaction energy (kJ/mol) | barrier (kJ/mol) |
|---|---|---|
| CNC(NO)C(F)F | -94 ± 2 | 190 ± 2 |

# C=NCOc1ccccc1.c1c[nH]cn1

| product | reaction energy (kJ/mol) | barrier (kJ/mol) |
|---|---|---|
| C1=NC=NC1CNCOc1ccccc1 | -22 ± 4 | 117 ± 4 |

# C=NCC(C)(C)C.c1c[nH]cn1

| product | reaction energy (kJ/mol) | barrier (kJ/mol) |
|---|---|---|
| CN(CC(C)(C)C)n1ccnc1 | 26 ± 4 | 392 ± 4 |

# C=NC.c1c[nH]cn1

| product | reaction energy (kJ/mol) | barrier (kJ/mol) |
|---|---|---|
| CN1C[C@@H]2N=C[C@H]1N2 | 21 ± 2 | 126 ± 2 |
| CN1C[C@@H]2C=N[C@H]1N2 | 16 ± 2 | 140 ± 2 |
| C=NCC1CN=CN1 | -21 ± 2 | 178 ± 2 |
| C=NCC1CNC=N1 | -16 ± 2 | 182 ± 2 |
| C/N=C\C1N=CCN1 | 22 ± 2 | 245 ± 2 |

# C/N=C/COC.c1c[nH]cn1

| product | reaction energy (kJ/mol) | barrier (kJ/mol) |
|---|---|---|
| C=N[C@@H](COC)[C@@H]1CN=CN1 | -8 ± 3 | 168 ± 3 |

# C/N=C\F.c1c[nH]cn1

| product | reaction energy (kJ/mol) | barrier (kJ/mol) |
|---|---|---|
| CN[C@@H](F)[C@@H]1C=NC=N1 | -10 ± 3 | 127 ± 3 |
| CN1[C@@H]2C=N[C@@H](N2)[C@H]1F | 48 ± 3 | 154 ± 3 |
| C=N[C@@H](F)[C@@H]1CN=CN1 | -6 ± 3 | 187 ± 3 |
| C=N[C@@H](F)[C@H]1CNC=N1 | 3 ± 3 | 190 ± 3 |
| C=N[C@@H](F)[C@@H]1CNC=N1 | -1 ± 3 | 194 ± 3 |
| C=NC(F)N1C=CNC1 | 76 ± 3 | 227 ± 3 |
| C/N=C(\F)C1N=CCN1 | 5 ± 3 | 232 ± 3 |

# C=NCOC(F)(F)F.c1c[nH]cn1

| product | reaction energy (kJ/mol) | barrier (kJ/mol) |
|---|---|---|
| FC(F)(F)OCNCC1C=NC=N1 | -33 ± 4 | 133 ± 4 |
| FC(F)(F)O/C=N\CC1CNC=N1 | -34 ± 4 | 170 ± 4 |
| FC(F)(F)OC/N=C/C1C=NCN1 | 7 ± 4 | 248 ± 4 |